Computed reactions, easiest found (gas phase, electronic energies; reactants and products apart; closed-shell steps only)

Reactant: C=CCB(C)CC(=C)C
Product: C=C(C)CCC1CB1C
Barrier: 35.3 ± 0.7 kcal/mol
Reaction energy: 19.7 ± 0.6 kcal/mol

Reactant: C=CCB(C)CC(=C)C
Product: CB1C=CCC(C)(C)C1
Barrier: 49.6 ± 0.6 kcal/mol
Reaction energy: -25.1 ± 0.6 kcal/mol

Reactant: C=CCB(C)CC(=C)C
Product: C=C(C)C1CCCB1C
Barrier: 104.0 ± 0.7 kcal/mol
Reaction energy: -15.2 ± 0.6 kcal/mol

Reactant: CC(N)=C=CF.PC1=CCC1
Product: CC(=N)/C(=C/F)[C@H]1CC[C@@H]1P
Barrier: 17.4 ± 0.8 kcal/mol
Reaction energy: -45.9 ± 0.8 kcal/mol

Reactant: C[C@H](N)N1[C@H]([SiH3])[C@H]1CO
Product: CC(N)/[N+](=C/[SiH3])[CH-]CO
Barrier: 42.0 ± 0.6 kcal/mol
Reaction energy: 19.0 ± 0.7 kcal/mol

Reactant: C[C@H](N)N1[C@H]([SiH3])[C@H]1CO
Product: C/C(N)=N\C(CO)C[SiH3]
Barrier: 60.7 ± 2.1 kcal/mol
Reaction energy: -27.7 ± 0.6 kcal/mol

Reactant: C[C@H](N)N1[C@H]([SiH3])[C@H]1CO
Product: CC=N.OC[C@H]1N[C@@H]1[SiH3]
Barrier: 63.8 ± 0.6 kcal/mol
Reaction energy: 19.7 ± 0.6 kcal/mol

Reactant: C[C@H](N)N1[C@H]([SiH3])[C@H]1CO
Product: C=CN1[C@H]([SiH3])[C@H]1CO.N
Barrier: 77.7 ± 0.6 kcal/mol
Reaction energy: 19.1 ± 0.6 kcal/mol

Reactant: C[C@H](N)N1[C@H]([SiH3])[C@H]1CO
Product: CC(N)/[N+](=C\C[O-])C[SiH3]
Barrier: 80.3 ± 0.6 kcal/mol
Reaction energy: 28.7 ± 0.6 kcal/mol

Reactant: N=C/C(S)=C/O
Product: [NH2+]=C/C([S-])=C/O
Barrier: 8.1 ± 0.4 kcal/mol
Reaction energy: -2.5 ± 0.4 kcal/mol

Reactant: N=C/C(S)=C/O
Product: OC1NC=C1S
Barrier: 49.5 ± 0.4 kcal/mol
Reaction energy: 22.6 ± 0.4 kcal/mol

Reactant: O=C(F)c1nccs1
Product: O=C=C1[N-]C=C[S+]1F
Barrier: 65.9 ± 0.6 kcal/mol
Reaction energy: 65.0 ± 0.6 kcal/mol

Reactant: O=C(F)c1nccs1
Product: Fc1nccs1.[C-]#[O+]
Barrier: 77.6 ± 0.6 kcal/mol
Reaction energy: 19.1 ± 0.6 kcal/mol

Reactant: O=C(F)c1nccs1
Product: [O-]/C(F)=C1/[NH+]=C=CS1
Barrier: 90.7 ± 0.6 kcal/mol
Reaction energy: 46.3 ± 0.6 kcal/mol

Reactant: O=C(F)c1nccs1
Product: O=c1sccnc1F
Barrier: 92.1 ± 0.6 kcal/mol
Reaction energy: 20.2 ± 0.6 kcal/mol

Reactant: O=C(F)c1nccs1
Product: C=C=NC(=S)C(=O)F
Barrier: 105.8 ± 0.6 kcal/mol
Reaction energy: 48.3 ± 0.6 kcal/mol

Reactant: FC([SiH3])(Cl)NP1CO1
Product: Cl.F/C([SiH3])=N\P1CO1
Barrier: 20.3 ± 0.6 kcal/mol
Reaction energy: 10.1 ± 0.6 kcal/mol

Reactant: FC([SiH3])(Cl)NP1CO1
Product: FC(NP1CO1)[SiH2]Cl
Barrier: 21.4 ± 0.6 kcal/mol
Reaction energy: -37.4 ± 0.6 kcal/mol

Reactant: FC([SiH3])(Cl)NP1CO1
Product: F[C]NP1CO1.[SiH3]Cl
Barrier: 21.8 ± 0.6 kcal/mol
Reaction energy: 15.6 ± 0.6 kcal/mol

Reactant: FC([SiH3])(Cl)NP1CO1
Product: OC/P=N/C(F)([SiH3])Cl
Barrier: 44.7 ± 0.6 kcal/mol
Reaction energy: 11.3 ± 0.6 kcal/mol

Reactant: CC1C=C(COC(=O)F)C1
Product: C=C(/C=C/C)COC(=O)F
Barrier: 33.7 ± 0.7 kcal/mol
Reaction energy: -10.2 ± 0.7 kcal/mol

Reactant: CC1C=C(COC(=O)F)C1
Product: C=C1C[C@H](C)[C@H]1OC(=O)F
Barrier: 37.7 ± 0.7 kcal/mol
Reaction energy: -4.3 ± 0.7 kcal/mol

Reactant: CC1C=C(COC(=O)F)C1
Product: C=C(/C=C\C)COC(=O)F
Barrier: 39.5 ± 0.7 kcal/mol
Reaction energy: -6.8 ± 0.7 kcal/mol

Reactant: CC1C=C(COC(=O)F)C1
Product: CC1C=C(C=O)C1.O=CF
Barrier: 86.8 ± 0.7 kcal/mol
Reaction energy: 20.2 ± 0.7 kcal/mol

Reactant: CC(C)=C=C(S)NN
Product: CC(C)=C=C([S-])[NH2+]N
Barrier: 31.4 ± 0.6 kcal/mol
Reaction energy: 17.0 ± 0.6 kcal/mol

Reactant: CC(C)=C=C(S)NN
Product: CC(C)=CC(=S)NN
Barrier: 32.4 ± 0.6 kcal/mol
Reaction energy: -31.4 ± 0.6 kcal/mol

Reactant: CC(C)=C=C(S)NN
Product: CC(C)=C/C(S)=N/N
Barrier: 46.1 ± 0.6 kcal/mol
Reaction energy: -26.1 ± 0.6 kcal/mol